Easiest reactions found, calculated (electronic energies, gas phase; reactants and products apart; from a machine-learned potential)

# C=[N+](C)[O-].O=C(O)CCO
* CN1COC(O)(CCO)O1, activation energy 72 ± 3 kJ/mol, energy change -24 ± 3 kJ/mol  ([3+2] cycloaddition)
* CN(O)COCCC(=O)O, activation energy 105 ± 3 kJ/mol, energy change -61 ± 3 kJ/mol  (addition)
* CN(O)CC(CO)C(=O)O, activation energy 158 ± 3 kJ/mol, energy change -84 ± 3 kJ/mol  (addition)
* CN(O)CC(O)CC(=O)O, activation energy 203 ± 3 kJ/mol, energy change -89 ± 3 kJ/mol  (addition)
* C=NC.O=C(O)CC[OH+][O-], activation energy 300 ± 3 kJ/mol, energy change 310 ± 3 kJ/mol  (substitution at oxygen)
* C=NOC(O)(CCO)OC, activation energy 307 ± 3 kJ/mol, energy change 11 ± 3 kJ/mol


# C=C/C=N\C=C/C
* CC1C=NC=CC1, activation energy 138 ± 2 kJ/mol, energy change -76 ± 2 kJ/mol  (ring closure (ring of 6))


# C/C(N)=C(/SS)C(C)N
* CC(=[NH2+])[C@@H](S[S-])[C@@H](C)N, activation energy 146 ± 3 kJ/mol, energy change 31 ± 3 kJ/mol  ([1,3] hydrogen shift)
* CC(=N)C(=S)C(C)N.S, activation energy 152 ± 3 kJ/mol, energy change 84 ± 3 kJ/mol  (loss of hydrogen sulfide)
* C=C(N)C(=S)C(C)N.S, activation energy 215 ± 3 kJ/mol, energy change 88 ± 3 kJ/mol  (loss of hydrogen sulfide)
* CC(N)=C=C(C)N.SS, activation energy 357 ± 3 kJ/mol, energy change 155 ± 3 kJ/mol


# O=C1OC[C@@H]1[C@@]1(O)C=C1Cl
* C=C(Cl)C(=O)C1COC1=O, activation energy 128 ± 3 kJ/mol, energy change -167 ± 3 kJ/mol
* O=C1OCC1/C(O)=C/[C]Cl, activation energy 137 ± 3 kJ/mol, energy change 33 ± 3 kJ/mol  (ring opening)
* OC1=C(C2(O)C=C2Cl)CO1, activation energy 390 ± 3 kJ/mol, energy change 134 ± 3 kJ/mol  ([1,3] hydrogen shift)


# C#CCCO.C=[N+]=[N-]
* OCCC1=CCN=N1, activation energy 65 ± 2 kJ/mol, energy change -228 ± 2 kJ/mol  ([3+2] cycloaddition)
* OCCC1=CN=NC1, activation energy 80 ± 2 kJ/mol, energy change -217 ± 2 kJ/mol  ([3+2] cycloaddition)
* N#N.OCCC1=CC1, activation energy 131 ± 3 kJ/mol, energy change -219 ± 2 kJ/mol
* C=NN1C=C1CCO, activation energy 150 ± 2 kJ/mol, energy change 43 ± 2 kJ/mol  ([2+1] cycloaddition)


# C/C=C1/CCN1
* CC1CCC1=N, activation energy 218 ± 9 kJ/mol, energy change -42 ± 2 kJ/mol  ([1,3] shift of a group)
* CCC1=[NH+][CH-]C1, activation energy 330 ± 2 kJ/mol, energy change 164 ± 2 kJ/mol  ([1,4] hydrogen shift)